Isomers by computed energy, kcal/mol (gas phase, electronic energies; best shapes found; machine-learned potential, ±0.6 kcal/mol)

CCC(=O)COP(=O)(O)OC  0.0
COP(=O)(OC)OCC(C)=O  13.5
C=C(O)COP(=O)(OC)OC  25.6
COP1(O)(OC)OC=C(C)O1  31.9
C=C1COP(O)(OC)(OC)O1  35.0
COP12(OC)OCC(CO1)O2  40.6

CC(=O)/C(C)=C1\CSC(=O)C1  0.0
CC#CCC(=O)SCC(C)=O  31.3
CC1=C=CC(=O)SCC1(C)O  33.4
CC#C/C=C1\OC(C)(O)CS1  37.3
C=C(O)CSC(=O)CC#CC  42.1
CC(=O)CSC1C=C=C(C)O1  76.5

CC(=O)CSC(=O)CF  0.0
O=CCCSC(=O)CF  5.5
O=C(CF)S/C=C/CO  18.2
O=C(CF)S/C=C\CO  18.6
O=C(CF)SCC1CO1  28.2
O/C(=C/F)SCC1CO1  50.4

CNC1=C(C)[SiH](Cl)NC1  0.0
CN/C(C=N)=C(\C)[SiH2]Cl  35.5
C=C([SiH2]Cl)/C(=C\N)NC  41.1
C/N=C1\[C@H](N)[C@@]1(C)[SiH2]Cl  59.6
C[N-]/C(C=[NH2+])=C(\C)[SiH2]Cl  66.4

O=C(CCCO)SCC(F)F  0.0
OC1(SCC(F)F)CCCO1  4.5
OCC/C=C(/O)SCC(F)F  20.2

CN(C)CSC(=O)CCO  0.0
CN(CS)CC(=O)CCO  7.6
CN(C)COC(=S)CCO  9.8
CN(C)CS/C(O)=C/CO  15.9
CN(C)CSC1(O)CCO1  22.3

O=C1CC=NCO1  0.0
C=N/C=C\C(=O)O  5.8
OC1=CC=NCO1  11.8
O=CC/C=N\C=O  17.3
O=C=C/C=N\CO  27.1

C=N/C(=C\O)C(C)Br  0.0
C/N=C(\C=O)C(C)Br  1.3
C[C@H](Br)C1=NC[C@H]1O  9.7
C/N=C1/[C@H](O)[C@]1(C)Br  30.5

C=CCCSC(=O)CO  0.0
O/C=C1\OCCCCS1  5.2
OCC1OCC=CCS1  14.0
C=CCCS/C(O)=C\O  19.0
C=CCCSC1(O)CO1  30.2

CSC(=O)CCCO  0.0
CSC1(O)CCCO1  5.0
CS/C(O)=C/CCO  19.9